Calculated reactions (electronic energies, gas phase; relative to separate molecules; closed-shell steps only)

# BrCBr.[SiH4]

| product | barrier (kJ/mol) |
|---|---|
| CBr.[SiH3]Br | 278 ± 9 |
| [H][H].[SiH3]C(Br)Br | 307 ± 1 |

* * *

# CC(C)(C)CBr.[SiH4]

| product | barrier (kJ/mol) |
|---|---|
| CC(C)(C)C.[SiH3]Br | 277 ± 2 |
| CC(C)(C)C([SiH3])Br.[H][H] | 335 ± 2 |
| CC(C)(C[SiH3])CBr.[H][H] | 336 ± 2 |

* * *

# OCBr.[SiH4]

| product | barrier (kJ/mol) |
|---|---|
| [H][H].[SiH3]OCBr | 180 ± 1 |
| CO.[SiH3]Br | 204 ± 1 |
| OC([SiH3])Br.[H][H] | 331 ± 1 |

* * *

# CN(C)CBr.[SiH4]

| product | barrier (kJ/mol) |
|---|---|
| CN(C)C.[SiH3]Br | 125 ± 2 |
| CN(C)C([SiH3])Br.[H][H] | 335 ± 2 |

* * *

# OB(O)CBr.[SiH4]

| product | barrier (kJ/mol) |
|---|---|
| OBCBr.O[SiH3] | 137 ± 2 |
| OB(CBr)O[SiH3].[H][H] | 197 ± 2 |
| OBO.[SiH3]CBr | 244 ± 2 |
| CBr.OB(O)[SiH3] | 283 ± 2 |
| CB(O)O.[SiH3]Br | 283 ± 2 |

* * *

# BrCc1ccco1.[SiH4]

| product | barrier (kJ/mol) |
|---|---|
| [SiH3]C1(CBr)C=CCO1 | 157 ± 2 |
| [SiH3][C@@H]1C=C[C@@H](CBr)O1 | 161 ± 2 |
| Br.[SiH3]Cc1ccco1 | 232 ± 9 |
| [H][H].[SiH3]c1ccoc1CBr | 319 ± 2 |

* * *

# C=CO.CN(C)CBr

| product | barrier (kJ/mol) |
|---|---|
| C=COC.CNCBr | 326 ± 3 |
| C[C@@H](O)[C@@H](Br)N(C)C | 344 ± 2 |
| CC(O)CN(C)CBr | 380 ± 2 |

* * *

# C=CO.CC#CCBr

| product | barrier (kJ/mol) |
|---|---|
| C/C(=C\CBr)CC=O | 109 ± 2 |

* * *

# C=CO.COCBr

| product | barrier (kJ/mol) |
|---|---|
| C=C=O.COCBr.[H][H] | 288 ± 2 |
| CO[C@@H](Br)[C@@H](C)O | 318 ± 2 |
| CCC(O)OCBr | 348 ± 2 |
| CC(O)COCBr | 355 ± 2 |
| COC(Br)CCO | 372 ± 3 |

* * *

# C=CO.O=CCBr

| product | barrier (kJ/mol) |
|---|---|
| O=CCC(O)CBr | 57 ± 2 |
| CC(O)O/C=C/Br | 141 ± 2 |
| C=COC(O)CBr | 148 ± 2 |
| CC(O)C(=O)CBr | 210 ± 2 |

* * *

# C=CO.CS(=O)CBr

| product | barrier (kJ/mol) |
|---|---|
| CC(O)O[S+](C)[CH-]Br | 209 ± 2 |
| [CH2-][S+](CBr)OC(C)O | 227 ± 2 |

* * *

# C=CO.FCBr

| product | barrier (kJ/mol) |
|---|---|
| Br.O=CCCF | 188 ± 3 |
| OC(Br)CCF | 200 ± 2 |
| Br.C=COCF | 221 ± 2 |
| F.O=CCCBr | 266 ± 2 |
| C[C@@H](O)[C@@H](F)Br | 323 ± 2 |
| C[C@@H](O)[C@H](F)Br | 336 ± 2 |
| OCCC(F)Br | 375 ± 2 |